Calculated reactions, lowest barriers found (gas phase, no zero-point energy; reactants and products apart; closed-shell steps only)

Reactions of CCC(N)CCC(C)=N
1. CC[C@@H]1CC[C@](C)(N)N1; ΔE = -34 ± 3 kJ/mol; Ea = 200 ± 3 kJ/mol
2. C=C(N)CCC(N)CC; ΔE = 19 ± 3 kJ/mol; Ea = 286 ± 3 kJ/mol
3. CC/C=C\CC(C)=N.N; ΔE = 67 ± 3 kJ/mol; Ea = 300 ± 3 kJ/mol
4. CC#N.CCC(N)CC; ΔE = 25 ± 3 kJ/mol; Ea = 420 ± 3 kJ/mol

Reactions of CCC(O)SO.ClC1COC=N1
1. CC[C@@H](O)SO[C@@H]1N[C@H](Cl)CO1; ΔE = -48 ± 4 kJ/mol; Ea = 113 ± 4 kJ/mol
2. CC[C@@H](O[C@H]1N[C@H](Cl)CO1)SO; ΔE = -56 ± 4 kJ/mol; Ea = 127 ± 4 kJ/mol

Reactions of C=C(Br)C(C)(C)C(C)F
1. C=CF.CC(C)=C(C)Br; ΔE = 103 ± 3 kJ/mol; Ea = 252 ± 3 kJ/mol
2. C=CC(C)(C)C(=C)Br.F; ΔE = 67 ± 3 kJ/mol; Ea = 254 ± 3 kJ/mol
3. Br.C#CC(C)(C)C(C)F; ΔE = 128 ± 3 kJ/mol; Ea = 282 ± 3 kJ/mol
4. CC(F)C(C)(C)/C=C\Br; ΔE = 13 ± 3 kJ/mol; Ea = 341 ± 3 kJ/mol

Reactions of C/C=C(/N)[C@@H]1ON1[C@@H](C)C=N
1. C/C=C(N)\C=[N+](\[O-])C(C)C=N; ΔE = -36 ± 3 kJ/mol; Ea = 184 ± 3 kJ/mol
2. C/C=C(/N)C(=O)NC(C)C=N; ΔE = -293 ± 3 kJ/mol; Ea = 188 ± 9 kJ/mol
3. C/C=C(/N)C(O)/N=C(\C)C=N; ΔE = -186 ± 3 kJ/mol; Ea = 227 ± 9 kJ/mol
4. C#N.C/C=C(/N)C=O.CC=N; ΔE = -101 ± 3 kJ/mol; Ea = 263 ± 3 kJ/mol
5. CCC(=N)[C@@H]1ON1[C@@H](C)C=N; ΔE = -14 ± 3 kJ/mol; Ea = 287 ± 3 kJ/mol
6. C=C/C(N)=C/ONC(C)C=N; ΔE = -11 ± 3 kJ/mol; Ea = 336 ± 4 kJ/mol

Reactions of C=CSN=O
1. O=NCC=S; ΔE = 30 ± 1 kJ/mol; Ea = 89 ± 2 kJ/mol
2. C=C=S.N=O; ΔE = 132 ± 1 kJ/mol; Ea = 195 ± 2 kJ/mol
3. C=CON=S; ΔE = 46 ± 1 kJ/mol; Ea = 211 ± 2 kJ/mol

Reactions of C=CO/C=C/C.CC1N/C1=C\Cl
1. C/C=C/O[C@@H](C)[C@@H](Cl)C1=N[C@H]1C; ΔE = -128 ± 4 kJ/mol; Ea = 116 ± 4 kJ/mol
2. C=CO[C@@H](CC)[C@@H](Cl)C1=N[C@H]1C; ΔE = -117 ± 4 kJ/mol; Ea = 123 ± 4 kJ/mol

Reactions of C[C@@H]1O[C@H]1BO
1. C/C=C/OBO; ΔE = -167 ± 2 kJ/mol; Ea = 170 ± 2 kJ/mol
2. C/C=[O+]\C=[BH-]\O; ΔE = 140 ± 2 kJ/mol; Ea = 200 ± 2 kJ/mol
3. C[C@H](O)[C@@H]1BO1; ΔE = 70 ± 2 kJ/mol; Ea = 209 ± 2 kJ/mol
4. C=CC(O)BO; ΔE = -23 ± 2 kJ/mol; Ea = 278 ± 2 kJ/mol

Reactions of CC=C=C(CC)C(N)=O
1. CC=C=C(CC)C(=N)O; ΔE = 57 ± 3 kJ/mol; Ea = 202 ± 3 kJ/mol
2. CCC#CCC.N=C=O; ΔE = 80 ± 3 kJ/mol; Ea = 245 ± 3 kJ/mol
3. CC=C=CCC.N=C=O; ΔE = 86 ± 3 kJ/mol; Ea = 390 ± 3 kJ/mol
4. CC1C=C(C(N)=O)CC1; ΔE = -106 ± 3 kJ/mol; Ea = 423 ± 3 kJ/mol